Calculated reaction energies (gas phase, electronic energies; relative to the pair in contact; products in contact; closed-shell steps only; ±0.5 kcal/mol)

Start: C=S(=O)([O-])OC.N

| product | reaction energy (kcal/mol) | kind |
|---|---|---|
| C#S([O-])(O)OC.N | 52.1 |  |
| C=S(N)([O-])(O)OC | 55.2 | addition |